Calculated start, saddle point and product (gas phase, electronic energies; ±3 kJ/mol)

C[C@](S)(OCO)[C@@H](O)Cl → CC(=S)C(O)Cl.OCO

Reactant (Å):
C -1.771 -1.015 0.452
C -0.613 -0.119 0.057
S -1.229 1.354 -0.897
O 0.221 -0.949 -0.711
C 1.461 -0.491 -1.236
O 2.526 -0.637 -0.360
C 0.130 0.438 1.288
O 1.145 1.326 0.979
Cl -1.041 1.230 2.403
H -2.163 -1.481 -0.448
H -1.411 -1.797 1.122
H -2.558 -0.450 0.940
H -1.000 0.792 -2.088
H 1.650 -1.153 -2.074
H 1.353 0.541 -1.577
H 2.500 0.113 0.244
H 0.569 -0.391 1.835
H 0.771 1.985 0.376

Transition state (Å), 155 kJ/mol above it:
C -1.793 -0.973 0.472
C -0.761 0.050 0.074
S -1.318 1.372 -1.008
O 0.082 -0.726 -1.002
C 1.504 -0.430 -1.252
O 2.305 -0.775 -0.202
C 0.127 0.510 1.230
O 1.061 1.448 0.842
Cl -0.945 1.177 2.510
H -2.237 -1.396 -0.425
H -1.340 -1.769 1.064
H -2.572 -0.488 1.052
H -0.490 0.035 -1.690
H 1.723 -1.072 -2.099
H 1.569 0.624 -1.514
H 2.390 0.010 0.351
H 0.642 -0.329 1.688
H 0.592 2.032 0.213

Product (Å), at 24 kJ/mol:
C -2.219 -0.569 0.397
C -1.300 0.599 0.287
S -1.461 1.810 -0.776
O 0.729 -1.309 -0.974
C 1.983 -0.725 -1.327
O 2.675 -0.430 -0.174
C -0.151 0.612 1.278
O 0.868 1.467 0.947
Cl -0.896 1.075 2.870
H -3.013 -0.510 -0.340
H -1.641 -1.483 0.254
H -2.649 -0.605 1.398
H 0.253 -1.494 -1.787
H 2.583 -1.438 -1.890
H 1.799 0.171 -1.931
H 2.256 0.335 0.237
H 0.253 -0.385 1.421
H 0.472 2.180 0.415

Changing bonds at start, saddle and product (Å; atoms numbered as listed): C2-O4 1.40, 1.57, 3.06; S3-H13 1.34, 1.71, 3.86; O4-H13 2.53, 1.17, 0.96


C#CO[C@@H]1N[C@@H]1N=O → C#COC1NC=NO1 ([1,3] shift of a group)

Reactant (Å):
C 0.414 -0.117 2.795
C 0.391 0.377 1.700
O 0.365 0.934 0.514
C 0.714 0.047 -0.521
N 0.386 0.466 -1.839
C -0.382 -0.639 -1.266
N -1.741 -0.421 -0.787
O -2.089 0.737 -0.831
H 0.421 -0.536 3.768
H 1.664 -0.442 -0.355
H -0.205 1.299 -1.784
H -0.245 -1.627 -1.675

Transition state (Å), 113 kJ/mol above it:
C 0.956 0.445 2.972
C 0.638 0.673 1.841
O 0.277 0.964 0.604
C 0.541 0.039 -0.322
N 0.286 0.257 -1.603
C -0.671 -0.847 -1.715
N -1.919 -0.689 -1.257
O -2.191 0.375 -0.647
H 1.222 0.244 3.980
H 1.046 -0.858 0.003
H -0.083 1.177 -1.822
H -0.410 -1.702 -2.314

Product (Å), at -203 kJ/mol:
C 0.106 1.401 2.780
C 0.136 1.197 1.596
O 0.194 0.983 0.308
C 0.325 -0.427 -0.043
N 0.580 -0.484 -1.439
C -0.667 -0.719 -1.991
N -1.550 -1.107 -1.153
O -0.866 -1.111 0.109
H 0.047 1.604 3.819
H 1.085 -0.853 0.607
H 1.173 0.226 -1.832
H -0.870 -0.634 -3.044

Changing bonds at start, saddle and product (Å; atoms numbered as listed): C4-C6 1.49, 2.05, 2.21; C4-O8 2.90, 2.77, 1.38


CCC1(Cl)C=C(C)ON1 → CCc1cc(C)on1.Cl (loss of hydrogen chloride)

Reactant (Å):
C 2.195 0.788 1.402
C 0.694 1.018 1.464
C -0.118 -0.028 0.723
Cl 0.158 -1.664 1.649
C 0.145 -0.266 -0.713
C -1.035 -0.460 -1.311
C -1.394 -0.835 -2.697
O -2.090 -0.291 -0.473
N -1.519 0.304 0.715
H 2.716 1.583 1.931
H 2.466 -0.162 1.855
H 2.549 0.791 0.372
H 0.356 1.047 2.500
H 0.438 1.975 1.008
H 1.117 -0.392 -1.153
H -2.037 -0.076 -3.141
H -1.932 -1.781 -2.705
H -0.494 -0.937 -3.297
H -2.015 -0.150 1.474

Transition state (Å), 24 kJ/mol above it:
C 2.168 0.706 1.409
C 0.711 1.137 1.464
C -0.140 0.416 0.478
Cl -0.066 -1.813 1.825
C 0.153 0.006 -0.835
C -1.026 -0.429 -1.354
C -1.391 -1.044 -2.647
O -2.031 -0.260 -0.485
N -1.482 0.410 0.603
H 2.742 1.265 2.144
H 2.238 -0.356 1.630
H 2.604 0.902 0.430
H 0.298 0.971 2.456
H 0.617 2.202 1.227
H 1.121 -0.045 -1.295
H -2.141 -0.443 -3.157
H -1.806 -2.036 -2.474
H -0.510 -1.131 -3.274
H -1.860 0.009 1.459

Product (Å), at -84 kJ/mol:
C 2.141 0.385 1.475
C 0.783 1.070 1.341
C -0.052 0.430 0.283
Cl -1.751 -1.028 3.591
C 0.175 0.386 -1.121
C -0.863 -0.339 -1.606
C -1.268 -0.759 -2.968
O -1.664 -0.720 -0.594
N -1.139 -0.226 0.596
H 2.757 0.893 2.214
H 2.015 -0.650 1.788
H 2.677 0.389 0.526
H 0.241 1.026 2.284
H 0.918 2.122 1.087
H 0.978 0.831 -1.678
H -2.172 -0.237 -3.277
H -1.469 -1.828 -2.993
H -0.475 -0.531 -3.673
H -1.633 -0.750 2.323

Changing bonds at start, saddle and product (Å; atoms numbered as listed): C3-Cl4 1.90, 2.61, 4.00; N9-H19 1.01, 1.02, 1.87; Cl4-H19 2.65, 2.58, 1.30